Calculated reactions (gas phase, electronic energies; relative to separate molecules; closed-shell steps only; machine-learned potential, ±0.5 kcal/mol)

{"reactant": "C=COC#COC", "reactions_kcal_mol": [{"product": "COC1=[C-][O+]=CC1", "barrier": 36, "type": "ring closure (ring of 5)"}, {"product": "C#C.COC=C=O", "barrier": 45, "type": "loss of acetylene"}]}

{"reactant": "CONCCF", "reactions_kcal_mol": [{"product": "CO.N=CCF", "barrier": 60, "type": "loss of methanol"}, {"product": "C=O.NCCF", "barrier": 74, "type": "loss of formaldehyde"}, {"product": "COCNCF", "barrier": 91}]}

{"reactant": "N/C(Cl)=C(/F)Cl.OC1NNC1=S", "reactions_kcal_mol": [{"product": "N=C(Cl)[C@](F)(Cl)[C@@]1(S)NN[C@H]1O", "barrier": 20, "type": "addition"}]}

{"reactant": "BC(CC#C)CCN", "reactions_kcal_mol": [{"product": "B/C=C/CN.C=C=C", "barrier": 44}, {"product": "NCCC1BC=CC1", "barrier": 52}, {"product": "BC1CC=CNCC1", "barrier": 88}]}

{"reactant": "CCC(=O)[C@H]1O[C@@]1(CC)NC", "reactions_kcal_mol": [{"product": "CC.CC[C@@]12O[C@@H]1C(=O)N2C", "barrier": 89, "type": "loss of ethane"}, {"product": "CC.CCC1(NC)OC1=C=O", "barrier": 95, "type": "loss of ethane"}]}

{"reactant": "CC(N)(Cl)CCS", "reactions_kcal_mol": [{"product": "CC(=[NH2+])CCS.[Cl-]", "barrier": 21, "type": "dissociation"}, {"product": "C=C(N)CCS.Cl", "barrier": 27, "type": "loss of hydrogen chloride"}, {"product": "C/C(N)=C\\CS.Cl", "barrier": 73, "type": "loss of hydrogen chloride"}]}